Computed activation energies (gas phase, no zero-point energy; machine-learned potential)

reaction, barrier (kcal/mol)
CC(Br)CP>>Br.CC1CP1  51.3 ± 0.4
CC(Br)CP>>Br.C=CCP  52.5 ± 0.4
CC(Br)CP>>Br.C/C=C/P  52.6 ± 0.4
CC(Br)CP>>Br.C/C=C\P  53.3 ± 0.4
CC(Br)CP>>CCC(P)Br  67.6 ± 0.4
CC(Br)CP>>PCCCBr  68.8 ± 0.4
CC(Br)CP>>C=C(C)Br.P  75.4 ± 0.3
C/C(N)=C1/OC1C>>C/C=C(/O)C(C)=N  21.6 ± 2.1
C/C(N)=C1/OC1C>>C=C/C(O)=C(\C)N  50.6 ± 0.5
C/C(N)=C1/OC1C>>CC(=O)/C=C(\C)N  59.2 ± 0.5